Easiest computed reactions found for C=CCS(=O)(=O)Cl, by partner (electronic energies, gas phase; relative to separate molecules; closed-shell steps only)

- hydrogen peroxide → C=CCS(=O)(O)(Cl)OO (barrier 162 ± 3 kJ/mol, reaction energy 113 ± 3 kJ/mol)
- trimethylphosphine → CCC(CS(=O)(=O)Cl)P(C)C (barrier 290 ± 9 kJ/mol, reaction energy -94 ± 3 kJ/mol)
- phosphine → CC(P)CS(=O)(=O)Cl (barrier 188 ± 2 kJ/mol, reaction energy -107 ± 2 kJ/mol)
- pyrrole → O=S(=O)(Cl)C[C@@H]1C[C@@H]2C=C[C@H]1N2 (barrier 110 ± 4 kJ/mol, reaction energy -18 ± 4 kJ/mol)
- phenol → O=C1C=CC=CC1CCCS(=O)(=O)Cl (barrier 154 ± 4 kJ/mol, reaction energy -30 ± 4 kJ/mol)
- nitrone → C=CCS1(=O)(Cl)OCN(C)O1 (barrier 134 ± 3 kJ/mol, reaction energy 95 ± 3 kJ/mol)
- formonitrile oxide → O=S(=O)(Cl)CC1C=NOC1 (barrier 56 ± 3 kJ/mol, reaction energy -181 ± 3 kJ/mol)
- vinyl alcohol → CC(CC=O)CS(=O)(=O)Cl (barrier 135 ± 3 kJ/mol, reaction energy -137 ± 3 kJ/mol)